[3,3] sigmatropic shift: 12 computed examples (gas phase, electronic energies; closed-shell steps only; machine-learned potential)

barrier, reaction energy in eV
- C=C=C(C)SC/C=C\C → C=CC(C)C(=C)C(C)=S: 1.24 ± 0.03, -0.66 ± 0.03
- C=C=NC/C=N/CNN → C=CN(CC#N)CNN: 1.38 ± 0.03, -0.89 ± 0.03
- C=CNC(Br)C(=O)O → N=CCO/C(O)=C\Br: 2.82 ± 0.02, +1.60 ± 0.02
- C=CNC(C(=O)O)c1ccc(OC)cc1 → COC1=CC(CC=N)/C(=C/C(=O)O)C=C1: 2.17 ± 0.05, +0.79 ± 0.05
- C=C1CC1CC=O → C=COCC1=CC1: 2.65 ± 0.01, +1.38 ± 0.01
- C#CCC(N)C(=O)O → C=C=CO/C(O)=C/N: 2.56 ± 0.03, +1.58 ± 0.02
- C=CCC(NSC)C(=O)O → C=CCO/C(O)=C/NSC: 2.47 ± 0.03, +1.58 ± 0.03
- C=CNC(C(=O)O)S(C)=O → C[S+](/C=C(/[O-])O)OCC=N: 3.06 ± 0.03, +0.90 ± 0.03
- C=C1COC(=O)C(C)N1 → CC=C1OCC(=N)CO1: 2.97 ± 0.03, +1.12 ± 0.03
- C=C[C@H]1NC[C@@]1(C)C(=O)F → C/C1=C(/F)OC/C=C/NC1: 2.22 ± 0.03, +1.94 ± 0.03
- CC#CNC(C(=O)O)c1ccccc1 → CC(=C=N)C1C=CC=C/C1=C\C(=O)O: 1.79 ± 0.04, +0.41 ± 0.04
- C#CC(C)CC(=O)OC → C=C(OC)OC=C=CC: 2.68 ± 0.02, +1.68 ± 0.02